Computed activation energies (electronic energies, gas phase; closed-shell steps only)

# C=CC(=C)C1CO1

| product | barrier (kJ/mol) |
|---|---|
| C1=C(C2CO2)CC1 | 191 ± 1 |
| C=CC(=C)CC=O | 225 ± 8 |
| C=C/C(C)=C/C=O | 237 ± 8 |
| C=CC(=C)[CH-][O+]=C | 241 ± 1 |
| C=C=CCCC=O | 264 ± 2 |
| C=CC(=C)C(C)=O | 267 ± 8 |

# C=C(C(N)=O)C1CO1

| product | barrier (kJ/mol) |
|---|---|
| C=C(C(=N)O)C1CO1 | 195 ± 2 |
| NC(=O)C1=CCOC1 | 237 ± 9 |
| C=C(C(C)=O)C(N)=O | 260 ± 9 |
| C/C(=C\C=O)C(N)=O | 274 ± 9 |
| C[C@]1([C@@H]2CO2)NC1=O | 300 ± 2 |
| C=CC1CO1.N=C=O | 346 ± 2 |

# C=C(CC)C1CO1

| product | barrier (kJ/mol) |
|---|---|
| C=C(CC)CC=O | 221 ± 8 |
| C=C(CC)C(C)=O | 265 ± 9 |
| CC/C(C)=C/C=O | 270 ± 8 |
| C=C1[C@H](C)[C@H]1CO | 333 ± 1 |

# C=C(C)C1CO1

| product | barrier (kJ/mol) |
|---|---|
| C=C(C)CC=O | 217 ± 9 |
| C=[O+][CH-]C(=C)C | 236 ± 8 |
| CC1=CCOC1 | 238 ± 8 |
| C=C(C)C(C)=O | 265 ± 8 |
| CC(C)=CC=O | 270 ± 8 |
| C=C1CC1CO | 338 ± 1 |
| C[C@]12C[C@H]1CO2 | 346 ± 8 |

# C=C(S)C1CO1

| product | barrier (kJ/mol) |
|---|---|
| C=C(S)CC=O | 217 ± 9 |
| CC(=S)C1CO1 | 226 ± 2 |
| SC1=COCC1 | 231 ± 2 |
| C=C(S)C(C)=O | 264 ± 9 |
| S=C1CCOC1 | 265 ± 2 |
| C/C(S)=C\C=O | 269 ± 9 |
| C=C1SC1OC | 277 ± 2 |

# C=C(C)C(=C)C1CO1

| product | barrier (kJ/mol) |
|---|---|
| CC1=C(C2CO2)CC1 | 190 ± 1 |
| C=C=C(C)CCC=O | 254 ± 2 |
| C=C(C)/C(C)=C/C=O | 270 ± 8 |
| C=C(C)C(=C)C(C)=O | 282 ± 8 |

# C=C(C(C)C)C1CO1

| product | barrier (kJ/mol) |
|---|---|
| C=C(CC=O)C(C)C | 218 ± 9 |
| C=[O+][CH-]C(=C)C(C)C | 237 ± 2 |
| C=C(C(C)=O)C(C)C | 270 ± 9 |
| C/C(=C\C=O)C(C)C | 273 ± 8 |

# C=C(Br)C1CO1

| product | barrier (kJ/mol) |
|---|---|
| C=C(Br)CC=O | 222 ± 9 |
| BrC1=COCC1 | 232 ± 2 |
| C=C1OCC1Br | 268 ± 2 |
| C=C1OC1CBr | 268 ± 2 |
| C=C(Br)C(C)=O | 270 ± 9 |
| C/C(Br)=C\C=O | 271 ± 9 |
| Br.C#CC1CO1 | 302 ± 2 |
| Br.C=C=C1CO1 | 340 ± 9 |

# C=C(c1ccncc1)C1CO1

| product | barrier (kJ/mol) |
|---|---|
| C=C(CC=O)c1ccncc1 | 217 ± 9 |
| C=C(C(C)=O)c1ccncc1 | 262 ± 9 |

# C=C(C1CO1)[N+](=O)[O-]

| product | barrier (kJ/mol) |
|---|---|
| C=C1C([O-])CO[N+]1=O | 216 ± 2 |
| C#CC1CO1.O=NO | 252 ± 2 |
| C=C(ON=O)C1CO1 | 253 ± 2 |
| C=C1C(C[O-])O[N+]1=O | 274 ± 9 |
| C=C=CC[O-].O=[N+]=O | 306 ± 9 |
| C=C=C1CO1.O=NO | 309 ± 2 |

# C=C(C(F)F)C1CO1

| product | barrier (kJ/mol) |
|---|---|
| C=C(C(C)=O)C(F)F | 264 ± 9 |
| C/C(=C\C=O)C(F)F | 275 ± 9 |

# C=C(C1CO1)S(C)=O

| product | barrier (kJ/mol) |
|---|---|
| C=C(CC=O)S(C)=O | 223 ± 9 |
| C=C(C1CO1)[S+]([CH2-])O | 225 ± 2 |
| C=[O+][CH-]C(=C)S(C)=O | 238 ± 3 |
| CS(=O)C1=CCOC1 | 243 ± 9 |
| C=C=C1CO1.CSO | 254 ± 2 |
| C/C(=C\C=O)S(C)=O | 275 ± 9 |